Lowest calculated barriers found (gas phase, no zero-point energy; relative to separate molecules; machine-learned potential, ±4 kJ/mol)

Reactions of C1[SiH2][C@H]2S[C@@H]12.N#CC(=O)N1SC1=O
  N#C[C@]1(N2SC2=O)C[C@@H]2S[C@@H]2[SiH2]O1   barrier 177 kJ/mol; ΔE = -241 kJ/mol